Lowest calculated barriers found (gas phase, electronic energies; closed-shell steps only)

Reactant: C=CC(=C)C(C)C#N
Product: CC(C#N)C1=CCC1
Barrier: 45.7 ± 0.6 kcal/mol
Reaction energy: 8.9 ± 0.6 kcal/mol

Reactant: C=CC(=C)C(C)C#N
Product: C=C[C@]1(C)C[C@H]1C#N
Barrier: 76.5 ± 2.1 kcal/mol
Reaction energy: 6.7 ± 0.6 kcal/mol

Reactant: C=CC(=C)C(C)C#N
Product: C=C[C@]1(C)C[C@@H]1C#N
Barrier: 78.4 ± 2.1 kcal/mol
Reaction energy: 7.3 ± 0.6 kcal/mol

Reactant: C=CC(=C)C(C)C#N
Product: C=CC(=C)C(C)=C=N
Barrier: 90.4 ± 0.6 kcal/mol
Reaction energy: 24.5 ± 0.6 kcal/mol

Reactant: C=CC(=C)C(C)C#N
Product: C=CC1=CN[C]C1C
Barrier: 94.6 ± 0.6 kcal/mol
Reaction energy: 35.1 ± 0.6 kcal/mol

---

Reactant: C[C@H]1C(=O)CCP(O)[C@H]1C
Product: C[C@H]1[C@@H](C)[C@]2(O)CCP1O2
Barrier: 55.5 ± 0.7 kcal/mol
Reaction energy: 2.6 ± 0.7 kcal/mol

Reactant: C[C@H]1C(=O)CCP(O)[C@H]1C
Product: C[C@H]1[C@@H](C)[C@@]2(O)CCP1O2
Barrier: 56.5 ± 0.7 kcal/mol
Reaction energy: 3.1 ± 0.7 kcal/mol

Reactant: C[C@H]1C(=O)CCP(O)[C@H]1C
Product: C=CP(O)CC/C(O)=C/C
Barrier: 58.1 ± 0.7 kcal/mol
Reaction energy: 32.5 ± 0.7 kcal/mol

Reactant: C[C@H]1C(=O)CCP(O)[C@H]1C
Product: C[C@H]1C(O)=CCP(O)[C@H]1C
Barrier: 69.1 ± 0.7 kcal/mol
Reaction energy: 11.7 ± 0.7 kcal/mol

Reactant: C[C@H]1C(=O)CCP(O)[C@H]1C
Product: CC1=C(O)CCP(O)C1C
Barrier: 73.0 ± 0.7 kcal/mol
Reaction energy: 10.8 ± 0.7 kcal/mol

Reactant: C[C@H]1C(=O)CCP(O)[C@H]1C
Product: CCC(C)P1CCC(=O)O1
Barrier: 74.4 ± 0.7 kcal/mol
Reaction energy: -2.8 ± 0.7 kcal/mol